Calculated reactions, lowest barriers found (gas phase, electronic energies; reactants and products apart; from a machine-learned potential, ±2 kJ/mol)

reaction, reaction energy, barrier (kJ/mol)
C=C1OC(=N)C1C >> C=C=O.CC=C=N  113  201
C=C1OC(=N)C1C >> C=C=CC.N=C=O  37  255
CC(P)C1=[S+][BH2-]1.CCC1OP1N >> B[C@H](SNP1O[C@@H]1CC)[C@@H](C)P  11  210
C[C@H]1[C@@H]2C[C@@H](N2)N1C >> C=CC(C)N(C)C=N  -77  142
C[C@H]1[C@@H]2C[C@@H](N2)N1C >> C=CN(C)C(C)C=N  -46  145
C[C@H]1[C@@H]2C[C@@H](N2)N1C >> CC1C2[CH-]C(N2)[NH+]1C  258  300